Isomers, calculated energies in kcal/mol (gas phase, electronic energies; best shapes found; ±0.6 kcal/mol)

| isomer | energy |
|---|---|
| [SiH3]C1=CSCCC1Cl | 0.0 |
| C=C[C@H](Cl)[C@H]([SiH3])C=S | 24.7 |
| C=C[C@H](Cl)[C@@H]([SiH3])C=S | 24.9 |
| C=C([SiH3])C(Cl)CC=S | 25.7 |

| isomer | energy |
|---|---|
| CC1=NC=CC1 | 0.0 |
| C=C1CC(C)=N1 | 24.5 |
| C=C=NC(=C)C | 27.9 |
| C#CN=C(C)C | 34.5 |

| isomer | energy |
|---|---|
| C#C/C(F)=C(/F)C(F)CC | 0.0 |
| CCC=C=C(F)/C(F)=C\F | 4.7 |
| C/C=C\C1=C(F)C1(F)CF | 10.1 |

| isomer | energy |
|---|---|
| CN1C=C(N)CC1(C)O | 0.0 |
| C/N=C/C(N)CC(C)=O | 0.1 |
| C/N=C/C(N)/C=C(/C)O | 6.3 |
| CN[C@H]1N[C@H]1CC(C)=O | 17.6 |

| isomer | energy |
|---|---|
| CC(=S)C1(O)C=CCC=C1 | 0.0 |
| C[C@]1(S)[C@H]2C=CC=C[C@]21O | 7.5 |
| CC(=S)[C@]12C=CCC[C@H]1O2 | 11.3 |
| C=CC/C=C\C(=O)C(C)=S | 14.5 |

| isomer | energy |
|---|---|
| CC[C@]1(C)S[C@H]1P | 0.0 |
| CC1(C)CSC1P | 1.8 |
| CC(C)(C=P)CS | 5.0 |